Addition: 6 computed examples (electronic energies, gas phase; relative to separate molecules; closed-shell steps only)

barrier, reaction energy in kcal/mol
Br.C#CC=O → OC=C=CBr: 18.3 ± 0.3, -12.9 ± 0.4
B.Sc1ccco1 → B[C@@H]1C=C[C@@H](S)O1: 20.7 ± 0.5, -12.7 ± 0.5
Br.N#Cc1ccc(-c2ccco2)cc1 → N#Cc1ccc([C@@H]2OC=C[C@H]2Br)cc1: 34.8 ± 1.0, 1.5 ± 1.0
CC#Cc1ccco1.Cl → C/C=C(/Cl)c1ccco1: 35.6 ± 0.6, -27.2 ± 0.6
C=CC=C.O=Cc1ccncc1 → C/C=C\Cc1cc(C=O)ccn1: 43.0 ± 2.2, -24.8 ± 0.8
CCO.O=Cc1ccc(Cl)cc1 → CCOC1CC(C=O)=CC=C1Cl: 67.8 ± 0.8, 14.2 ± 0.8